Retro-[2+2] cycloaddition, calculated barrier and reaction energy (electronic energies, gas phase; products apart; closed-shell steps only)

(barrier, reaction energy; kJ/mol)
NC(=O)C1(N)ONS1 | N=S.NC(=O)C(N)=O | 48 ± 2 | -130 ± 9
C[C@H]1[OH+][BH2-][C@]1(N)[C@](C)(F)ON | BO.C/C=C(\N)C(C)(F)ON | 79 ± 3 | -74 ± 3
CP1OC(=O)S1 | CP=S.O=C=O | 106 ± 2 | 13 ± 2
CP1OC(=O)S1 | CP=O.O=C=S | 123 ± 2 | 55 ± 2
ClC1C=NO1 | C#N.O=CCl | 146 ± 9 | -193 ± 2
NC(=O)C1(N)ONS1 | N=O.NC(=O)C(N)=S | 155 ± 9 | -11 ± 2
COC(F)N1CCO1 | C=NC(F)OC.C=O | 159 ± 9 | -98 ± 2
CN1CO/C1=N\N | C=O.CN=C=NN | 176 ± 2 | 81 ± 2
N#CC1(C#N)COC1Cl | C=O.N#CC(C#N)=CCl | 217 ± 9 | 35 ± 3
C[C@H]1CS[C@@H]1[C@@H](C)NSO | C/C=C/C(C)NSO.C=S | 249 ± 9 | 135 ± 3
CC[C@]1(OC)OC[C@@H]1NC | C=CNC.CCC(=O)OC | 257 ± 3 | -68 ± 3
O=CS[C@H]1CO[C@@H]1F | C=O.O=CS/C=C/F | 298 ± 3 | 85 ± 2